Loss of methanethiol, calculated barrier (electronic energies, gas phase; closed-shell steps only; from a machine-learned potential)

(barrier; kcal/mol)
- CS[C@@H]1CC[C@H]1OC(F)(F)F → CS.FC(F)(F)OC1C=CC1: 77 ± 2
- C#CN(C)C(O)SC → C#CN(C)C=O.CS: 35 ± 1
- CSC(C)(C)ON → C=C(C)ON.CS: 56 ± 1
- CS[C@@H]1CC[C@H]1S → CS.SC1=CCC1: 77 ± 1
- CC#C[C@@H]1CC[C@@H]1SC → CC#CC1C=CC1.CS: 79 ± 1
- C#CC[C@@H]1CC[C@H]1SC → C#CCC1C=CC1.CS: 78 ± 1